Isomers, calculated energies in kcal/mol (gas phase, no zero-point energy; best shapes found)

CC12OCN(CS1)O2  0.0
C=[N+]([O-])CSC(C)=O  4.9 ± 0.6
C=C1ON(CO)CS1  14.7 ± 0.6
C=C1OCN(CS)O1  18.3 ± 0.6

---

CC(=O)C1=NCC(C)(C)O1  0.0
CC(=O)C1=NCC(C)CO1  5.5 ± 0.7
C=C(C)C/N=C(\O)C(C)=O  16.9 ± 0.7
C=C(C)C/N=C(\O)C(=C)O  20.4 ± 0.7

---

CC(F)=C=C1S2=NC12O  0.0
C=C(F)C#C/C(O)=N\S  0.3 ± 2.1
CC(F)=C=C=C(O)N=S  19.1 ± 2.1

---

N=C1CC=C(O)B1O  0.0
N#CCCC(=O)BO  4.5 ± 0.6
N=C1CCC(=O)B1O  5.1 ± 0.6
C=CC(=O)B(O)C=N  16.3 ± 0.6
C=CC(=N)B(O)C=O  19.8 ± 0.6
N=C1CC[B-]1(O)C#[O+]  29.4 ± 0.6

---

N/C=C1\CNCN1  0.0
C=N/C(=C/N)CN  5.7 ± 0.5
NCC1=NCC1N  10.7 ± 0.5

---

C/N=C/C(N)C#N  0.0
N#C[C@H](N)[C@@H]1CN1  8.9 ± 0.5
N=C1[C@H](N)[C@@H]2CN12  30.1 ± 0.5
[CH2-]/[NH+]=C/C(N)C#N  31.0 ± 0.5

---

CBC1=C(O)CCC1(N)F  0.0
CB[C@@]1(C(C)=O)C[C@]1(N)F  24.1 ± 0.7
C=C(O)[C@]1(BC)C[C@]1(N)F  36.4 ± 0.7
C=C1OC12[BH-](C)[NH2+]C2(C)F  42.6 ± 0.7
C=C(O)/C(=[BH-]/C)CC(=[NH2+])F  52.6 ± 0.7

---

CC1=NCOC1  0.0
C=NC(C)C=O  10.8 ± 0.4
C=C1COCN1  12.0 ± 0.4
C[C-]1COC=[NH+]1  46.3 ± 0.4

---

CSC1=CCCN1N  0.0
CSC1=[N+]([NH-])CCC1  4.9 ± 0.6
CSC1=[N+](N)[CH-]CC1  25.5 ± 0.6

---

C=CB(C)N([SiH3])P  0.0
CB(CC[SiH3])N=P  17.0 ± 0.5
CB1C(C[SiH3])N1P  36.5 ± 0.5
C[BH-]1P/[N+]1=C\C[SiH3]  36.8 ± 0.5
C[BH-]1C(C[SiH3])=[N+]1P  51.7 ± 0.5